Calculated reactions, lowest barriers found (gas phase, no zero-point energy; products apart)

reaction, reaction energy, barrier (kcal/mol)
C/C=C(\N)N=C=C(Cl)CC >> CCC#C/N=C(/N)C(C)Cl  -6 ± 1  46 ± 2
C/C=C(\N)N=C=C(Cl)CC >> CC=C=N.CCC(Cl)=C=N  +30 ± 1  66 ± 1